Computed reactions and their energies (electronic energies, gas phase; reactants and products apart; ±3 kJ/mol)

{
  "reactant": "C=P.CC(=O)N/C=C/CCl",
  "reactions_kj_mol": [
    {
      "product": "CC(=O)NC(/C=C\\Cl)CP",
      "reaction_energy": -89,
      "type": "addition"
    },
    {
      "product": "C=PC(CCl)CNC(C)=O",
      "reaction_energy": -100,
      "type": "addition"
    },
    {
      "product": "C=C(N/C=C/CCl)OPC",
      "reaction_energy": -38,
      "type": "addition"
    },
    {
      "product": "C=CC(CPCl)NC(C)=O",
      "reaction_energy": -164
    },
    {
      "product": "CPN(/C=C/CCl)C(C)=O",
      "reaction_energy": -127,
      "type": "addition"
    },
    {
      "product": "CC(=O)N(/C=C/CCl)CP",
      "reaction_energy": -73,
      "type": "addition"
    },
    {
      "product": "C=PC(C)(O)N/C=C/CCl",
      "reaction_energy": 16,
      "type": "addition"
    }
  ]
}


{
  "reactant": "CC(=O)O.O=C/C=C\\CCl",
  "reactions_kj_mol": [
    {
      "product": "CC(=O)OC(C=O)CCCl",
      "reaction_energy": -61,
      "type": "addition"
    }
  ]
}


{
  "reactant": "C=C1C(C)=CCOC1OC",
  "reactions_kj_mol": [
    {
      "product": "C=O.CC1=CCOC=C1C",
      "reaction_energy": 61,
      "type": "loss of formaldehyde"
    },
    {
      "product": "CO/C=C(C)/C(C)=C\\C=O",
      "reaction_energy": 17
    }
  ]
}


{
  "reactant": "COC(=O)/C=C/CCl.O=CO",
  "reactions_kj_mol": [
    {
      "product": "COC(=O)CC(CCl)OC=O",
      "reaction_energy": -66,
      "type": "addition"
    },
    {
      "product": "COC(=O)C(/C=C\\Cl)C(O)O",
      "reaction_energy": -10,
      "type": "addition"
    },
    {
      "product": "COC(=O)C(CCCl)OC=O",
      "reaction_energy": -56,
      "type": "addition"
    }
  ]
}